Loss of water, calculated (gas phase, electronic energies; products apart; closed-shell steps only; from a machine-learned potential)

(barrier, reaction energy; kJ/mol)
COC(C)(O)CSS | C=C(CSS)OC.O | 283 ± 2 | +77 ± 2
N=C=C(Br)C1(O)CO1 | N#C/C(Br)=C1\CO1.O | 216 ± 2 | +1 ± 2
COC(O)C1CC1 | COC=C1CC1.O | 311 ± 1 | +117 ± 1
CO[C@@H]1[C@H](O)COC1(C)C | COC1C=COC1(C)C.O | 319 ± 2 | +34 ± 2
C[SiH2]C(C)(O)CCO | C[SiH2]/C(C)=C/CO.O | 279 ± 2 | +48 ± 2
CPC1=C(C)C(O)NN1 | CPc1[nH]ncc1C.O | 155 ± 3 | -85 ± 3
C[C@@H]1SCS[C@H]1O | CC1=CSCS1.O | 288 ± 2 | +47 ± 2
C[C@@H](S)[C@@H]1CCC(O)(O)C1=N | C[C@@H](S)[C@@H]1CCC(=O)C1=N.O | 197 ± 3 | +31 ± 3
CP/C(O)=C(\C)CC(C)O | CP=C=C(C)CC(C)O.O | 244 ± 3 | +97 ± 3
CC=C=C(O)CCl | CC=C=C=CCl.O | 336 ± 2 | +92 ± 2
C[C@@H]1CCCC=N[C@H]1O | CC1C=NC=CCC1.O | 243 ± 3 | +62 ± 3
C=C1N[C@@H](Cl)[C@]1(S)[C@@H](O)S | C=C1N[C@@H](Cl)[C@]1(S)C=S.O | 170 ± 3 | +65 ± 3
CC(C)=C(CO)CS | C=C(C)C(=C)CS.O | 262 ± 2 | +39 ± 2
CC(C)(O)OCCO | C=COC(C)(C)O.O | 318 ± 1 | +44 ± 1
C=C(C)C(C)(CO)CO | C=C(C)C(C=O)CC.O | 365 ± 2 | +1 ± 2
NC1(O)C=CC=C1 | N=C1C=CC=C1.O | 207 ± 2 | +26 ± 2
CN1OC(C(O)O)=C1Cl | CN1OC(C=O)=C1Cl.O | 194 ± 3 | +30 ± 3